Calculated reactions, lowest barriers found (electronic energies, gas phase)

C=C(C)/C=C1/NO1
  C=C(C)C1NC1=O   barrier 49 ± 9 kJ/mol; ΔE = -170 ± 2 kJ/mol  ([1,3] shift of a group)